Calculated reaction path (gas phase, no zero-point energy; ±0.7 kcal/mol)

C#C/C(=N\N=C)C(C)OC → COC(C)C1=C=CCN=N1 (ring closure (ring of 6))

20
reactant, positions in Å
C -0.62 -2.44 -1.66
C -0.44 -1.52 -0.89
C -0.22 -0.39 -0.03
N -0.33 -0.43 1.24
N -0.76 -1.63 1.78
C 0.12 -2.27 2.45
C 0.21 0.90 -0.71
C 1.64 0.78 -1.20
O 0.15 2.01 0.14
C -1.17 2.42 0.43
H -0.78 -3.25 -2.31
H -0.19 -3.19 2.92
H 1.14 -1.92 2.55
H -0.47 1.04 -1.56
H 1.91 1.67 -1.77
H 1.76 -0.10 -1.84
H 2.31 0.70 -0.35
H -1.71 1.67 1.00
H -1.72 2.64 -0.49
H -1.09 3.33 1.02

20
transition state, 32.5 kcal/mol above the reactant
C -0.25 -2.31 -1.52
C 0.33 -1.18 -1.37
C -0.03 -0.20 -0.37
N -1.16 -0.43 0.23
N -2.03 -1.32 -0.17
C -1.50 -2.57 -0.26
C 0.86 0.94 0.05
C 2.11 0.41 0.74
O 0.24 1.83 0.94
C -0.73 2.65 0.31
H -0.09 -3.21 -2.09
H -0.82 -2.91 0.52
H -2.21 -3.32 -0.59
H 1.15 1.46 -0.87
H 2.63 -0.30 0.10
H 1.83 -0.07 1.67
H 2.78 1.24 0.96
H -0.27 3.24 -0.49
H -1.56 2.07 -0.10
H -1.10 3.33 1.08

20
product, +31.9 kcal/mol relative to the reactant
C -0.30 -2.33 -1.44
C 0.32 -1.19 -1.35
C -0.01 -0.21 -0.36
N -1.16 -0.44 0.24
N -2.03 -1.31 -0.11
C -1.49 -2.57 -0.34
C 0.87 0.94 0.05
C 2.13 0.44 0.74
O 0.23 1.83 0.93
C -0.73 2.65 0.29
H -0.00 -3.23 -1.95
H -0.92 -3.01 0.49
H -2.25 -3.27 -0.69
H 1.15 1.46 -0.88
H 2.65 -0.27 0.10
H 1.85 -0.05 1.67
H 2.78 1.28 0.96
H -0.27 3.24 -0.51
H -1.55 2.06 -0.12
H -1.12 3.32 1.05

Changing bonds at start, saddle and product (Å; atoms numbered as listed): C1–C6 4.17, 1.79, 1.63


CC(=C=O)N(O)CN → CC1C(=O)NCN1O

16
reactant, positions in Å
C -1.39 0.47 1.70
C -0.28 0.13 0.76
C 0.77 -0.55 1.23
O 1.59 -1.06 1.88
N -0.48 0.42 -0.61
O -1.19 -0.70 -1.22
C 0.76 0.53 -1.36
N 1.61 -0.62 -1.11
H -2.30 -0.07 1.43
H -1.60 1.54 1.67
H -1.13 0.20 2.73
H -1.98 -0.28 -1.58
H 0.49 0.66 -2.40
H 1.27 1.43 -1.00
H 2.58 -0.43 -1.32
H 1.31 -1.42 -1.63

16
transition state, 45.5 kcal/mol above the reactant
C -1.33 -0.07 1.58
C -0.27 -0.11 0.53
C 1.12 -0.21 0.78
O 1.87 -0.40 1.70
N -0.51 0.61 -0.71
O -1.35 -0.27 -1.54
C 0.82 0.65 -1.35
N 1.53 -0.45 -0.72
H -2.25 -0.52 1.20
H -1.55 0.96 1.88
H -1.00 -0.62 2.45
H -2.02 0.33 -1.85
H 0.72 0.53 -2.42
H 1.29 1.61 -1.10
H 2.50 -0.62 -0.91
H 0.49 -1.16 -0.34

16
product, -37.2 kcal/mol relative to the reactant
C -1.16 -0.20 1.55
C -0.28 -0.44 0.35
C 1.21 -0.36 0.65
O 1.78 -0.74 1.65
N -0.43 0.57 -0.70
O -1.50 0.19 -1.57
C 0.81 0.49 -1.48
N 1.77 0.23 -0.44
H -2.21 -0.27 1.26
H -0.97 0.79 1.96
H -0.95 -0.94 2.31
H -2.09 0.94 -1.53
H 0.75 -0.33 -2.21
H 1.01 1.42 -2.00
H 2.77 0.34 -0.54
H -0.46 -1.44 -0.08

Bond lengths, start to saddle to product (Å; atoms in order): N8–H16 1.01, 1.31, 2.81; C2–H16 3.26, 1.56, 1.10; C3–N8 2.49, 1.57, 1.36


CS(=O)c1cc(C#N)on1 → [CH2-][S+](O)c1cc(C#N)on1 ([1,3] hydrogen shift)

14
reactant, positions in Å
C -1.23 0.23 0.40
C -1.70 -1.04 0.36
O -0.96 -1.81 -0.46
N 0.05 -1.03 -0.99
C -0.12 0.16 -0.48
C -2.80 -1.67 1.01
N -3.70 -2.15 1.55
S 0.91 1.57 -0.91
C 2.46 0.79 -0.43
O 0.59 2.60 0.10
H -1.59 1.08 0.95
H 3.24 1.51 -0.63
H 2.41 0.54 0.63
H 2.59 -0.11 -1.04

14
transition state, 52.6 kcal/mol above the reactant
C -1.08 0.08 0.39
C -1.68 -1.11 0.14
O -1.12 -1.72 -0.92
N -0.11 -0.92 -1.40
C -0.10 0.13 -0.62
C -2.76 -1.78 0.78
N -3.64 -2.31 1.32
S 1.04 1.47 -0.91
C 2.50 0.84 -0.19
O 0.79 2.39 0.35
H -1.30 0.81 1.16
H 3.37 1.19 -0.75
H 1.77 1.84 0.75
H 2.49 -0.24 -0.07

14
product, +30.5 kcal/mol relative to the reactant
C -1.16 0.23 0.38
C -1.69 -1.02 0.26
O -0.92 -1.79 -0.53
N 0.15 -1.04 -0.97
C 0.01 0.14 -0.42
C -2.86 -1.61 0.82
N -3.81 -2.07 1.29
S 1.17 1.44 -0.77
C 2.52 0.62 -1.05
O 0.91 2.18 0.78
H -1.53 1.06 0.95
H 3.28 1.18 -1.58
H 1.35 1.64 1.45
H 2.76 -0.30 -0.54

Bond lengths, start to saddle to product (Å; atoms in order): C9–H13 1.09, 1.56, 2.95; O10–H13 2.80, 1.19, 0.97